Lowest calculated barriers found (gas phase, electronic energies; reactants and products apart)

**CC(=O)CC(C)Br.CS**
  CS[C@@](C)(O)C[C@@H](C)Br   barrier 167 ± 3 kJ/mol, energy change -45 ± 3 kJ/mol

**C#CCCBr.[SiH4]**
  C=C([SiH3])CCBr   barrier 215 ± 2 kJ/mol, energy change -175 ± 2 kJ/mol
  [SiH3]/C=C/CCBr   barrier 224 ± 2 kJ/mol, energy change -180 ± 2 kJ/mol
  [SiH3]/C=C\CCBr   barrier 230 ± 2 kJ/mol, energy change -175 ± 2 kJ/mol
  C#CCC.[SiH3]Br   barrier 298 ± 2 kJ/mol, energy change -142 ± 2 kJ/mol

**BO.COc1ccc(C(C)Br)cc1**
  COC1=CC[C@@](BO)([C@H](C)Br)C=C1   barrier 131 ± 4 kJ/mol, energy change -2 ± 4 kJ/mol
  CO[C@H]1C=C[C@@](BO)([C@@H](C)Br)C=C1   barrier 180 ± 4 kJ/mol, energy change +20 ± 4 kJ/mol
  COC1=C[C@@H](BO)C([C@@H](C)Br)=CC1   barrier 193 ± 4 kJ/mol, energy change -10 ± 4 kJ/mol
  BO[C@@]1(OC)C=CC([C@H](C)Br)=CC1   barrier 238 ± 4 kJ/mol, energy change +68 ± 4 kJ/mol
  BO[C@@]1([C@H](C)Br)C=CC(OC)=CC1   barrier 273 ± 4 kJ/mol, energy change +79 ± 4 kJ/mol